Easiest calculated reactions found for CC(=O)N(C)C, by partner (gas phase, electronic energies; reactants and products apart; ±0.7 kcal/mol)

| partner | products | barrier (kcal/mol) | reaction energy (kcal/mol) |
|---|---|---|---|
| acetic acid | CC(=O)OC(C)(O)N(C)C | 8 | 4 |
| hydrogen sulfide | CN(C)C(C)(O)S | 25 | 8 |
| pyrrole | CC(=O)n1cccc1.CNC | 43 | 7 |
| isoprene | C=CC(C)(C)OC(=C)N(C)C | 47 | 14 |
| 2-methoxybutadiene | COC1=CCOC(C)(N(C)C)C1 | 43 | -4 |
| methyl vinyl ether | C=C(OC(C)OC)N(C)C | 44 | 5 |